Computed activation energies (electronic energies, gas phase; relative to separate molecules; closed-shell steps only)

C1CN2CC2O1
1. CC1=NCCO1; barrier 51.9 ± 2.0 kcal/mol
2. CC1N=CCO1; barrier 57.9 ± 0.5 kcal/mol
3. C=NC[CH-][O+]=C; barrier 62.1 ± 0.4 kcal/mol
4. [CH-]1C2OCC[NH+]12; barrier 63.8 ± 0.4 kcal/mol  ([1,2] hydrogen shift)
5. OCCN1C=C1; barrier 80.0 ± 0.5 kcal/mol

COC(=O)c1cccnc1N=[N+]=[N-]
1. COC(=O)c1cccn2nnnc12; barrier 19.4 ± 0.9 kcal/mol  (ring closure (ring of 5))
2. COc1onc2ncccc12.N#N; barrier 32.9 ± 0.9 kcal/mol  (loss of nitrogen)
3. COC(=O)[C@]12C3=NC=C[C@H]1N=NN32; barrier 95.1 ± 0.9 kcal/mol

C/N=C(\C)BO.C/N=C\OCl
1. C=N[C@](C)(BO)[C@@H](NC)OCl; barrier 35.8 ± 0.8 kcal/mol  (addition)

C/C=C(/O)S
1. CC=C=S.O; barrier 42.0 ± 0.3 kcal/mol  (loss of water)
2. CC=C=O.S; barrier 51.2 ± 0.4 kcal/mol  (loss of hydrogen sulfide)

CN(C)c1cccnc1C(=O)OO
1. CNC.O=c1ooc2cccnc12; barrier 49.6 ± 1.0 kcal/mol  (loss of dimethylamine)

C=C1BCC=NP1CC
1. C=CN1BC(=C)P1CC; barrier 27.8 ± 0.7 kcal/mol  ([1,3] shift of a group)
2. C=C.CC1=PN=CCB1; barrier 45.6 ± 0.7 kcal/mol  (loss of ethylene)
3. CCP1N=CCB2CC21; barrier 60.9 ± 0.7 kcal/mol
4. C1=[N+]=P23CCCC2[BH-]3C1; barrier 77.7 ± 0.6 kcal/mol
5. C=C1[B-]23CC[N+]2=P13CC; barrier 90.6 ± 0.8 kcal/mol

CC1OCOCC1(C)C
1. C=CC(C)(C)COCO; barrier 70.3 ± 0.4 kcal/mol
2. CCC(C)(C)COC=O; barrier 91.7 ± 0.4 kcal/mol
3. CC(OC=O)C(C)(C)C; barrier 92.6 ± 2.0 kcal/mol
4. CC(C)C1(C)COCO1; barrier 93.6 ± 0.4 kcal/mol

O=[N+]([O-])Nc1ncccc1Cl
1. [O-]/[N+](O)=N\c1ncccc1Cl; barrier 39.0 ± 0.8 kcal/mol  ([1,3] hydrogen shift)
2. N=c1c(Cl)cccn1[N+](=O)[O-]; barrier 49.3 ± 0.8 kcal/mol  (shift of a group)
3. N=C1N=CC=CC1(Cl)ON=O; barrier 50.6 ± 0.9 kcal/mol  ([2,3] sigmatropic shift)
4. N=[N+]([O-])Oc1ncccc1Cl; barrier 56.5 ± 0.8 kcal/mol  ([1,3] shift of a group)